Calculated reactions, lowest barriers found (gas phase, electronic energies; reactants and products apart; closed-shell steps only)

From CB/C(F)=C(/C)N

| product | barrier (eV) | reaction energy (eV) | kind |
|---|---|---|---|
| CBC(F)C(C)=N | 2.26 ± 0.02 | 0.39 ± 0.02 | [1,3] hydrogen shift |
| C=C([NH3+])/C(F)=[BH-]/C | 3.20 ± 0.02 | 1.78 ± 0.02 | [1,3] hydrogen shift |
| CB(F)/C=C(\C)N | 3.31 ± 0.02 | -2.35 ± 0.02 |  |

* * *

From CCC#CN(CO)OP

| product | barrier (eV) | reaction energy (eV) | kind |
|---|---|---|---|
| CCC(=C=NCO)[PH2]=O | 0.38 ± 0.03 | -3.04 ± 0.03 | [2,3] sigmatropic shift |
| C=O.CCC=C=NOP | 1.71 ± 0.03 | 0.27 ± 0.03 | loss of formaldehyde |

* * *

From CC(C)[C@H]1C[C@@H]1/C=C\C1CC1

| product | barrier (eV) | reaction energy (eV) | kind |
|---|---|---|---|
| C=C(/C=C\CC1CC1)C(C)C | 2.77 ± 0.09 | -0.16 ± 0.02 |  |

* * *

From CC(C)/C(CC#N)=N/O

| product | barrier (eV) | reaction energy (eV) | kind |
|---|---|---|---|
| CC(C)/C(CC#N)=[NH+]/[O-] | 2.43 ± 0.03 | 0.44 ± 0.03 | [1,2] hydrogen shift |
| C#N.C=C(N=O)C(C)C | 3.08 ± 0.03 | 1.85 ± 0.03 | loss of hydrogen cyanide |
| CC(C)C1=NON[C]C1 | 3.17 ± 0.03 | 2.87 ± 0.03 |  |

* * *

From CC/C(C)=C/CC(C)=O

| product | barrier (eV) | reaction energy (eV) | kind |
|---|---|---|---|
| C=C(O)C/C=C(\C)CC | 2.98 ± 0.02 | 0.49 ± 0.02 | [1,3] hydrogen shift |
| CC[C@]1(C)C=C[C@@H](C)O1 | 3.22 ± 0.02 | 0.06 ± 0.02 |  |

* * *

From CN/C(N)=N/OC(C)O

| product | barrier (eV) | reaction energy (eV) | kind |
|---|---|---|---|
| CC=O.CN/C(N)=N/O | 2.13 ± 0.03 | 0.72 ± 0.03 | loss of acetaldehyde |
| C[NH2+]C(=N)[N-]OC(C)O | 2.24 ± 0.03 | 1.59 ± 0.03 | [1,3] hydrogen shift |
| C/N=C(\N)NOC(C)O | 2.26 ± 0.03 | 0.42 ± 0.03 | [1,3] hydrogen shift |
| C/N=C(/[NH3+])[N-]OC(C)O | 2.55 ± 0.03 | 1.63 ± 0.03 | [1,3] hydrogen shift |
| CC=O.CNC(N)N=O | 2.88 ± 0.03 | 1.95 ± 0.03 | loss of acetaldehyde |
| C=CO.CNC(N)N=O | 3.37 ± 0.03 | 2.35 ± 0.03 |  |

* * *

From CS(=O)(=O)[C@H]1C[C@H]1/C=C/OC(F)(F)F

| product | barrier (eV) | reaction energy (eV) | kind |
|---|---|---|---|
| CS1(=O)=CCC=CC(OC(F)(F)F)O1 | 2.34 ± 0.04 | 1.35 ± 0.04 | [3,3] sigmatropic shift |

* * *

From C/N=N\CNC.CCC1=CN1C

| product | barrier (eV) | reaction energy (eV) | kind |
|---|---|---|---|
| CCC1(N(CNC)[N-]C)C=[N+]1C | 1.01 ± 0.04 | -0.05 ± 0.09 | addition |